[1,5] shift of a group, calculated barrier and reaction energy (gas phase, no zero-point energy; closed-shell steps only; from a machine-learned potential)

barrier, reaction energy in kcal/mol
CC(C)OOC(=O)/N=C1\CO1 → CC(C)OOC1=NC(=O)CO1: 13.9 ± 0.8, -31.7 ± 0.8
CC(=S)C1(C)C=NC=C1C → CC(=S)C1N=CC(C)=C1C: 24.2 ± 0.7, -5.1 ± 0.7
C=CC1(C=O)C=CN=NO1 → C=CC1=CC=NN(C=O)O1: 36.3 ± 0.7, -4.4 ± 0.7
CC(=S)C1(C)C=NC=C1C → CC(=S)C1=C(C)C=NC1C: 40.3 ± 0.7, -7.0 ± 0.7
CC(=S)C1(C)C=NC=C1C → CC(=S)C1=CN=CC1(C)C: 43.0 ± 0.7, -4.9 ± 0.7
C=C1CCC(Cl)C1=C=NC → CCC1=C(C#N)C(Cl)CC1: 46.6 ± 2.1, -34.3 ± 0.7
SCO/C=C\C1=CC1 → O=C/C=C1/CC1CS: 54.1 ± 2.1, -32.9 ± 0.6
C=CC1(C=O)C=CN=NO1 → C=CN1N=CC=C(C=O)O1: 57.8 ± 0.7, 6.8 ± 0.7
C=CC1=C(CO)CC(F)O1 → C=C1CC(F)O/C1=C/CO: 62.2 ± 0.8, 3.3 ± 0.7
CC1=NN(C)CC=C1 → CC1=CC(C)CN=N1: 65.8 ± 0.7, 3.9 ± 0.6
CC/C=C(\C#CN=O)CO → C=CC(=C=C(C)N=O)CO: 72.3 ± 0.7, -12.8 ± 0.7
CC/C(=C/C=O)C(C)F → CCC(/C=C\OC)=C\F: 75.7 ± 0.7, 22.0 ± 0.6